Calculated reaction path (gas phase, electronic energies; ±0.6 kcal/mol)

C[C@@H]1CO[C@H]([C@@H](C)O)O1 → C=CCO[C@@H](O)[C@@H](C)O

21
reactant, positions in Å
C 0.37 1.42 2.32
C -0.25 0.22 1.66
C 0.73 -0.83 1.16
O 0.02 -1.45 0.10
C -0.99 -0.55 -0.33
C -0.83 -0.24 -1.81
C 0.50 0.43 -2.12
O -0.99 -1.45 -2.53
O -0.87 0.62 0.43
H 0.88 1.13 3.24
H -0.39 2.16 2.57
H 1.09 1.89 1.65
H -0.99 -0.25 2.31
H 1.64 -0.36 0.79
H 0.97 -1.58 1.91
H -1.96 -1.04 -0.16
H -1.65 0.40 -2.11
H 0.57 0.61 -3.19
H 0.58 1.38 -1.59
H 1.32 -0.21 -1.81
H -0.33 -2.06 -2.20

21
transition state, 72.2 kcal/mol above the reactant
C 0.39 1.37 2.04
C -0.25 0.12 1.98
C 0.40 -1.01 1.23
O -0.42 -1.52 0.21
C -1.19 -0.48 -0.44
C -0.54 -0.09 -1.76
C 0.85 0.52 -1.65
O -0.51 -1.24 -2.60
O -1.35 0.57 0.45
H 1.42 1.42 1.71
H 0.05 2.10 2.75
H -0.40 1.34 0.89
H -1.10 -0.12 2.61
H 1.35 -0.65 0.83
H 0.61 -1.83 1.92
H -2.15 -0.95 -0.66
H -1.21 0.61 -2.25
H 1.18 0.82 -2.64
H 0.84 1.40 -1.00
H 1.56 -0.21 -1.26
H -0.10 -1.94 -2.08

21
product, 19.4 kcal/mol relative to the reactant
C 1.14 0.76 2.29
C 0.22 -0.18 2.07
C 0.32 -1.20 0.98
O -0.90 -1.41 0.27
C -1.42 -0.35 -0.51
C -0.53 -0.00 -1.72
C 0.52 1.08 -1.49
O 0.08 -1.18 -2.22
O -1.79 0.77 0.22
H 2.01 0.85 1.64
H 1.07 1.45 3.12
H -1.00 1.24 0.49
H -0.65 -0.25 2.72
H 1.14 -0.96 0.31
H 0.53 -2.17 1.43
H -2.35 -0.78 -0.88
H -1.22 0.37 -2.49
H 1.12 1.15 -2.39
H 0.05 2.05 -1.32
H 1.18 0.86 -0.66
H -0.09 -1.88 -1.58

Bond lengths, start to saddle to product (Å; atoms in order): C1–H12 1.09, 1.39, 2.84; C2–O9 1.43, 1.94, 2.89; O9–H12 2.63, 1.30, 0.96


NC/N=C1/CC1F → C=C(CF)/N=C/N

14
reactant, positions in Å
N 0.03 0.43 2.60
C -0.29 0.97 1.30
N 0.72 0.63 0.29
C 0.30 -0.01 -0.71
C 0.67 -0.74 -1.93
C -0.78 -0.71 -1.42
F -1.29 -1.86 -0.88
H 0.95 0.74 2.88
H 0.05 -0.58 2.56
H -1.28 0.61 1.01
H -0.31 2.06 1.37
H 0.89 -0.21 -2.84
H 1.20 -1.67 -1.79
H -1.52 -0.17 -1.99

14
transition state, 41.7 kcal/mol above the reactant
N 0.13 0.97 2.39
C -0.19 0.79 1.02
N 0.83 0.25 0.23
C 0.31 -0.51 -0.72
C 0.98 -1.09 -1.78
C -1.17 -0.64 -0.77
F -1.66 -1.85 -1.05
H 0.25 1.93 2.66
H 0.95 0.42 2.64
H -1.08 -0.02 0.82
H -0.69 1.68 0.63
H 2.00 -0.82 -1.99
H 0.46 -1.76 -2.44
H -1.78 0.15 -1.20

14
product, -34.5 kcal/mol relative to the reactant
N 0.68 1.55 2.16
C 0.10 0.87 1.13
N 0.78 0.09 0.38
C 0.15 -0.66 -0.62
C 0.89 -1.45 -1.41
C -1.34 -0.57 -0.77
F -1.79 -1.40 -1.78
H 0.23 2.38 2.49
H 1.69 1.56 2.16
H -1.84 -0.86 0.15
H -0.98 1.04 1.05
H 1.96 -1.49 -1.26
H 0.44 -2.04 -2.19
H -1.64 0.45 -1.04

Bond lengths, start to saddle to product (Å; atoms in order): C2–H10 1.09, 1.22, 2.78; C5–C6 1.53, 2.41, 2.48; C6–H10 2.81, 1.71, 1.09


CO[C@H](CSC)[C@H](C)F → C=CC(CSC)OC.F (loss of hydrogen fluoride)

22
reactant, positions in Å
C 0.53 -0.20 2.66
O 0.73 -0.30 1.26
C -0.30 0.25 0.48
C -0.34 -0.51 -0.83
S -0.89 -2.21 -0.56
C -1.03 -2.70 -2.29
C -0.11 1.74 0.23
C 1.27 2.13 -0.24
F -0.36 2.42 1.43
H -0.42 -0.65 2.95
H 1.34 -0.75 3.13
H 0.56 0.84 3.00
H -1.26 0.13 0.99
H -1.03 -0.02 -1.52
H 0.66 -0.51 -1.28
H -1.74 -2.07 -2.82
H -0.07 -2.67 -2.78
H -1.40 -3.73 -2.30
H -0.87 2.08 -0.47
H 1.34 3.21 -0.34
H 1.48 1.68 -1.22
H 2.02 1.78 0.46

22
transition state, 60.5 kcal/mol above the reactant
C 0.84 -0.55 2.35
O 0.90 -0.41 0.94
C -0.20 0.26 0.39
C -0.54 -0.41 -0.94
S -1.29 -2.02 -0.64
C -1.41 -2.57 -2.35
C 0.09 1.69 0.09
C 1.39 2.18 -0.10
F 0.03 2.42 1.93
H -0.01 -1.18 2.63
H 1.76 -1.05 2.65
H 0.75 0.41 2.84
H -1.06 0.20 1.06
H -1.24 0.21 -1.51
H 0.38 -0.52 -1.52
H -2.04 -1.90 -2.93
H -0.43 -2.64 -2.80
H -1.87 -3.56 -2.33
H -0.76 2.30 -0.19
H 1.52 3.09 -0.67
H 2.20 1.47 -0.07
H 1.09 2.51 1.10

22
product, 11.2 kcal/mol relative to the reactant
C 0.94 -0.44 2.24
O 0.95 -0.58 0.83
C -0.10 0.11 0.20
C -0.39 -0.59 -1.12
S -0.98 -2.27 -0.83
C -1.62 -2.61 -2.47
C 0.23 1.55 -0.08
C 1.45 2.09 0.07
F 0.00 3.08 2.64
H 0.01 -0.83 2.66
H 1.78 -1.02 2.62
H 1.06 0.60 2.55
H -1.00 0.06 0.82
H -1.16 -0.04 -1.66
H 0.53 -0.61 -1.72
H -2.38 -1.88 -2.75
H -0.82 -2.60 -3.21
H -2.07 -3.60 -2.45
H -0.58 2.16 -0.46
H 1.64 3.12 -0.19
H 2.27 1.49 0.43
H 0.31 2.74 1.84

Changing bonds at start, saddle and product (Å; atoms numbered as listed): C7–F9 1.40, 1.98, 3.13; C8–H22 1.09, 1.28, 2.20; F9–H22 2.64, 1.35, 0.93